Substituent effects on [R]C=C=O with hydrogen bromide (addition), calculated (gas phase, electronic energies; relative to separate molecules; lowest routes found)

R = methylthio: Br.CSC=C=O → CSCC(=O)Br

| R | barrier (kcal/mol) | reaction energy (kcal/mol) |
|---|---|---|
| chloromethyl | 12.7 ± 0.4 | -29.9 ± 0.5 |
| silyl | 13.6 ± 0.3 | -21.8 ± 0.4 |
| phenyl | 15.9 ± 0.7 | -26.9 ± 0.7 |
| methylthio | 13.2 ± 0.4 | -27.9 ± 0.5 |
| amino | 9.9 ± 0.3 | -35.3 ± 0.4 |
| propargyl | 13.2 ± 0.5 | -31.7 ± 0.5 |
| acetoxy | 16.5 ± 0.6 | -36.9 ± 0.6 |
| phenoxy | 10.7 ± 0.8 | -38.0 ± 0.8 |
| isopropyl | 9.2 ± 0.5 | -30.8 ± 0.6 |
| difluoromethyl | 16.5 ± 0.5 | -28.8 ± 0.5 |
| cyclopropyl | 9.1 ± 0.5 | -30.2 ± 0.6 |
| tert-butyl | 8.6 ± 0.6 | -30.1 ± 0.6 |
| carbamoyl | 10.9 ± 0.5 | -24.8 ± 0.5 |
| fluoromethyl | 13.3 ± 0.4 | -28.5 ± 0.5 |
| oxiranyl | 12.7 ± 0.5 | -29.2 ± 0.6 |
| H | 13.8 ± 0.3 | -29.5 ± 0.4 |
| 4-pyridyl | 17.6 ± 0.7 | -25.3 ± 0.7 |
| cyanomethyl | 15.7 ± 0.5 | -31.6 ± 0.5 |
| fluoro | 13.6 ± 0.4 | -41.5 ± 0.4 |
| 4-chlorophenyl | 15.1 ± 0.8 | -26.7 ± 0.8 |
| 2-thienyl | 14.9 ± 0.6 | -27.7 ± 0.6 |